Easiest reactions found, calculated (gas phase, electronic energies; reactants and products apart; from a machine-learned potential, ±0.9 kcal/mol)

N=C1CCBS1.O=C(F)C(O)F
  F.O=C(/N=C1/CCBS1)C(O)F   barrier 14.7 kcal/mol, reaction energy -5.0 kcal/mol
  NC1(O/C(F)=C(\O)F)CCBS1   barrier 38.7 kcal/mol, reaction energy 17.1 kcal/mol
  N=C1CCBS1.O/C(F)=C(\O)F   barrier 46.2 kcal/mol, reaction energy 30.8 kcal/mol